[R]C(=O)CCC=O: computed barriers against R (electronic energies, gas phase; lowest routes found; machine-learned potential, ±0.5 kcal/mol)

R = oxiranyl: O=CCCC(=O)C1CO1 → O[C@H]1CC=C([C@H]2CO2)O1

barrier, kcal/mol
O=CCCC(=O)B(O)O → OB(O)C1=CCC(O)O1: 41
O=CCCC(=O)[SiH3] → OC1CC=C([SiH3])O1: 42
C[Si](C)(C)C(=O)CCC=O → C[Si](C)(C)C1=CCC(O)O1: 42
N#CC(=O)CCC=O → N#CC1=CCC(O)O1: 44
O=CCCC(=O)C(F)(F)F → OC1CC=C(C(F)(F)F)O1: 44
C=CC(=O)CCC=O → C=CC1=CCC(O)O1: 45
CS(=O)(=O)C(=O)CCC=O → CS(=O)(=O)C1=CCC(O)O1: 45
CC(C)(C)C(=O)CCC=O → CC(C)(C)C1=CCC(O)O1: 45
O=CCCC(=O)c1ccc(Cl)cc1 → OC1CC=C(c2ccc(Cl)cc2)O1: 45
O=CCCC=O → OC1CC=CO1: 45
O=CCCC(=O)C=O → O=CC1=CCC(O)O1: 45
O=CCCC(=O)C(F)F → OC1CC=C(C(F)F)O1: 45
NC(=O)C(=O)CCC=O → NC(=O)C1=CCC(O)O1: 46
O=CCCC(=O)CF → OC1CC=C(CF)O1: 46
CC#CC(=O)CCC=O → CC#CC1=CCC(O)O1: 46
O=CCCC(=O)C1CC1 → OC1CC=C(C2CC2)O1: 46
O=CCCC(=O)CCl → OC1CC=C(CCl)O1: 46
CC(=O)CC(=O)CCC=O → CC(=O)CC1=CCC(O)O1: 46
CP(C)C(=O)CCC=O → CP(C)C1=CCC(O)O1: 46
CC(=O)CCC=O → CC1=CCC(O)O1: 46
C=CCC(=O)CCC=O → C=CCC1=CCC(O)O1: 46
O=CCCC(=O)c1cccs1 → OC1CC=C(c2cccs2)O1: 46
C#CCC(=O)CCC=O → C#CCC1=CCC(O)O1: 46
C=C(C)C(=O)CCC=O → C=C(C)C1=CCC(O)O1: 46
CCC(=O)CCC=O → CCC1=CCC(O)O1: 47
CS(=O)C(=O)CCC=O → CS(=O)C1=CCC(O)O1: 47
O=CCCC(=O)C1CO1 → O[C@H]1CC=C([C@H]2CO2)O1: 47
O=CCCC(=O)CCO → OCCC1=CCC(O)O1: 47
O=CCCC(=O)CC(=O)O → O=C(O)CC1=CCC(O)O1: 47
N#CCC(=O)CCC=O → N#CCC1=CCC(O)O1: 47
NCC(=O)CCC=O → NCC1=CCC(O)O1: 48
O=CCCC(=O)S → OC1CC=C(S)O1: 49
CSC(=O)CCC=O → CSC1=CCC(O)O1: 50
O=CCCC(=O)Br → OC1CC=C(Br)O1: 50
O=CCCC(=O)Cl → OC1CC=C(Cl)O1: 50
NC(=O)CCC=O → NC1=CCC(O)O1: 50
O=CCCC(=O)OC(F)(F)F → OC1CC=C(OC(F)(F)F)O1: 52
CC(=O)OC(=O)CCC=O → CC(=O)OC1=CCC(O)O1: 52
O=CCCC(=O)F → OC1CC=C(F)O1: 53
COC(=O)CCC=O → COC1=CCC(O)O1: 54